Loss of hydrogen chloride: 18 computed examples (gas phase, electronic energies; products apart; closed-shell steps only; machine-learned potential)

(reaction energy; kcal/mol)
CC(P)(Cl)/C=N\S>>C/C(P)=C\N=S.Cl  27 ± 2
C=C(O)CC(Cl)(Cl)CC>>C=C(O)C/C(Cl)=C\C.Cl  17 ± 1
C[C@@H]1ON(S)CC[C@@H]1Cl>>CC1C=CCN(S)O1.Cl  20 ± 1
CCC(S)(Cl)SC>>C/C=C(/S)SC.Cl  14 ± 1
B[C@@H]1C[C@H](C)[C@@](C)(Cl)C1>>B[C@H]1CC(=C)[C@@H](C)C1.Cl  19 ± 1
CC1=C(C(O)(Cl)NF)C1>>CC1=C(/C(O)=N/F)C1.Cl  -3 ± 1
C[C@@H](Br)[C@@](C)(Cl)C=N>>C/C(Br)=C(\C)C=N.Cl  16 ± 1
N#C/N=C(\Cl)C#CNO>>Cl.N#CN=C=C=C=NO  20 ± 1
C=C1CC=C(C)P1Cl>>C=C1C=CC(C)=P1.Cl  26 ± 1
CC(Cl)=C=N>>C=C=C=N.Cl  29 ± 1
CCO[C@@](C)(C=O)[C@@H](Cl)CCl>>CCOC(C)(C=O)/C=C/Cl.Cl  18 ± 1
CC(P)(Cl)/C=N\S>>C/C(P)=C/N=S.Cl  27 ± 2
CC[C@@H](F)[C@H]1N(C=O)[C@]1(C)Cl>>C=C1[C@@H]([C@H](F)CC)N1C=O.Cl  29 ± 1
CC(C)[C@@H](N)[C@](C)([SiH3])Cl>>C=C([SiH3])C(N)C(C)C.Cl  18 ± 1
C[C@@]1(Cl)CCC[C@H]1C(=O)Cl>>C=C1CCCC1C(=O)Cl.Cl  20 ± 1
C[C@@H]1CCC([C@@H](Cl)Br)=N1>>CC1=N/C(=C\Br)CC1.Cl  12 ± 1
N#C[C@@H]1COC[C@@]1(N)Cl>>Cl.N#CC1COCC1=N  18 ± 1
Cl[C@@H]1C[C@@H]1C1=NC1>>C1=CC1C1=NC1.Cl  40 ± 1